Lowest calculated barriers found (electronic energies, gas phase; reactants and products apart; closed-shell steps only; machine-learned potential)

Start: CC[C@@](C)(O)[C@H](C)CC=O

| product | barrier (kcal/mol) | reaction energy (kcal/mol) |
|---|---|---|
| CC[C@@]1(C)O[C@H](O)C[C@H]1C | 34.2 ± 0.4 | -8.6 ± 0.4 |
| CC.CC(=O)C(C)CC=O | 89.2 ± 0.4 | 7.5 ± 0.4 |
| CCC(C)=O.CCCC=O | 90.0 ± 0.4 | 9.7 ± 0.4 |
| C=C(O)C(C)CC=O.CC | 112.6 ± 0.4 | 21.1 ± 0.4 |

Start: O=C(O)n1ccc(=O)cc1

| product | barrier (kcal/mol) | reaction energy (kcal/mol) |
|---|---|---|
| O=C(O)N1C=C=C(O)C=C1 | 64.2 ± 0.7 | 46.5 ± 0.7 |
| O=C1C=CN=CC1.O=C=O | 64.4 ± 0.7 | 13.3 ± 0.7 |
| C#C.O=C=C/C=N/C(=O)O | 96.3 ± 0.7 | 77.3 ± 0.7 |
| O=C(O)[N+]1=CCC([O-])=C=C1 | 113.1 ± 0.7 | 86.3 ± 0.7 |

Start: C/C(N)=C(\O)P.S=C=C=C=CS

| product | barrier (kcal/mol) | reaction energy (kcal/mol) |
|---|---|---|
| C[C@@](N)(C(=O)P)[C@H](S)C=C=C=S | 20.3 ± 2.2 | -36.7 ± 0.8 |

Start: C#CCCN(C=O)Cc1cccs1

| product | barrier (kcal/mol) | reaction energy (kcal/mol) |
|---|---|---|
| O=CN1CC=C=CC2(CC=CS2)C1 | 62.5 ± 0.9 | 14.6 ± 0.9 |
| C#CCCN1C=C2SC=C[C@@H]2[C@H]1O | 69.3 ± 0.9 | 29.2 ± 0.9 |
| C#CCCN=C=O.C=C1CC=CS1 | 83.0 ± 1.0 | 29.1 ± 0.9 |

Start: BC(O)=C=NC.O=C1CSC1=S

| product | barrier (kcal/mol) | reaction energy (kcal/mol) |
|---|---|---|
| C/N=C1\C(=O)[BH2-]SC2=[S+]CC21O | 8.3 ± 0.8 | -37.0 ± 0.8 |
| CN=C=C(O)BOC1CSC1=S | 12.1 ± 0.9 | -50.3 ± 0.8 |
| CN=C=C(O)BOC1=C(S)SC1 | 26.1 ± 2.2 | -39.1 ± 0.8 |

Start: NC(O)(S)N=O.O=C(S)C1CN1

| product | barrier (kcal/mol) | reaction energy (kcal/mol) |
|---|---|---|
| N[C@@](O)(N=O)S[C@](O)(S)[C@H]1CN1 | 37.9 ± 0.9 | 2.2 ± 0.8 |
| N[C@@](S)(N=O)O[C@](O)(S)[C@@H]1CN1 | 44.2 ± 0.8 | 7.1 ± 0.8 |

Start: BC(=O)CC(=C=C)CSC

| product | barrier (kcal/mol) | reaction energy (kcal/mol) |
|---|---|---|
| B/C(O)=C\C(=C=C)CSC | 67.9 ± 0.7 | 8.0 ± 0.7 |

Start: CN(C=O)CS(C)=O

| product | barrier (kcal/mol) | reaction energy (kcal/mol) |
|---|---|---|
| CN(C=O)[CH-][S+](C)O | 49.9 ± 0.6 | 24.8 ± 0.6 |
| [CH2-][S+](O)CN(C)C=O | 52.4 ± 0.6 | 29.9 ± 0.6 |
| [CH2-][S+]1CN(C)C(O)O1 | 54.5 ± 0.6 | 34.1 ± 0.6 |
| CN1CS(=O)CC1O | 63.8 ± 0.6 | 8.6 ± 0.6 |
| CNCS(C)=O.[C-]#[O+] | 85.5 ± 0.6 | 17.5 ± 0.6 |
| C=NC=O.[CH2-][S+](C)O | 95.4 ± 0.6 | 58.2 ± 0.6 |

Start: CC(=O)CN(C=O)CC#N

| product | barrier (kcal/mol) | reaction energy (kcal/mol) |
|---|---|---|
| C=C1CN(CC#N)C(O)O1 | 54.9 ± 0.7 | 19.6 ± 0.7 |
| C=C(O)CN(C=O)CC#N | 70.8 ± 0.7 | 9.8 ± 0.7 |
| C=C=N.CC(=O)/C=N/C=O | 73.6 ± 0.7 | 50.1 ± 0.7 |
| CC1=CN(C=O)CC(=N)O1 | 76.2 ± 2.1 | 2.9 ± 0.7 |
| CC(=O)CNCC#N.[C-]#[O+] | 83.1 ± 0.7 | 15.8 ± 0.7 |
| C=C=N.CC(=O)CN=C=O | 87.3 ± 0.7 | 31.1 ± 0.7 |
| C=O.CC(=O)/C=N\CC#N | 92.5 ± 0.7 | 45.3 ± 0.7 |

Start: N#CCN(C=O)Cc1ccco1

| product | barrier (kcal/mol) | reaction energy (kcal/mol) |
|---|---|---|
| O=CN1C=C=N[C@@H]2C=CO[C@H]2C1 | 73.6 ± 0.8 | 50.1 ± 0.8 |

Start: CCN(C=O)CN

| product | barrier (kcal/mol) | reaction energy (kcal/mol) |
|---|---|---|
| C=N.CC/N=C/O | 41.3 ± 0.5 | 32.6 ± 0.5 |
| C=N.CC/N=C\O | 52.4 ± 0.5 | 36.1 ± 0.5 |
| C=C.NC/N=C/O | 66.9 ± 0.5 | 36.2 ± 0.5 |
| C=NCC.NC=O | 67.1 ± 0.5 | 19.4 ± 0.5 |
| C=N.CCNC=O | 72.6 ± 0.5 | 20.9 ± 0.5 |
| CCO/C=N/CN | 74.5 ± 0.5 | 18.4 ± 0.5 |
| CCNCN.[C-]#[O+] | 87.4 ± 0.5 | 17.7 ± 0.5 |
| C/C=N\CN.C=O | 89.2 ± 0.5 | 42.5 ± 0.5 |

Start: CC(=C=S)CF

| product | barrier (kcal/mol) | reaction energy (kcal/mol) |
|---|---|---|
| C=C(C)C(F)=S | 53.4 ± 0.4 | -12.4 ± 0.4 |
| C/C(C=S)=C\F | 57.4 ± 0.4 | -7.2 ± 0.4 |
| C=C(C=S)CF | 69.3 ± 0.4 | -1.5 ± 0.4 |
| CC1=C(S)C1F | 74.2 ± 0.4 | 19.3 ± 0.4 |
| FCC1=C(S)C1 | 81.0 ± 0.4 | 30.9 ± 0.4 |